Lowest calculated barriers found (gas phase, no zero-point energy; reactants and products apart; closed-shell steps only; from a machine-learned potential)

reaction, reaction energy, barrier (kcal/mol)
C=C(ON)C(C)CP>>C/C=C(/C)ON.C=P  25.7 ± 0.6  42.9 ± 0.6
C=C(ON)C(C)CP>>C[C@H]1CPC[C@H]1ON  -19.0 ± 0.6  63.2 ± 0.6
[BH3-][OH+]CCC#N>>BOCCC#N.[H][H]  -14.4 ± 0.4  26.1 ± 0.4
[BH3-][OH+]CCC#N>>BO.CCC#N  -38.7 ± 0.4  66.0 ± 0.5
[BH3-][OH+]CCC#N>>B/N=C\CCO  -21.5 ± 0.4  72.2 ± 0.4
[BH3-][OH+]CCC#N>>[BH3-][OH+]CC=C=N  24.6 ± 0.4  91.7 ± 0.4
C[C@H]1OC[C@@H](F)C1=S>>C[C@H]1[O+]=C[C@@H](F)[C@H]1[S-]  47.0 ± 2.1  62.5 ± 0.6
C=N/C(C)=C\Br.CC(F)(F)C#N>>C=NC(=C)C(Br)C(=N)C(C)(F)F  -15.0 ± 0.8  33.4 ± 0.8